Calculated reactions (gas phase, electronic energies; relative to separate molecules; from a machine-learned potential, ±3 kJ/mol)

FC1=C2CP12.O[C@@H]1[C@H](S)N1O
  O[C@@H]1[C@H](S[C@@H]2CP=C2F)N1O   activation energy -1 kJ/mol